Calculated reaction energies (gas phase, no zero-point energy; relative to separate molecules; ±0.7 kcal/mol)

Reactant: C=P.CC(=O)NNC(C)=O
Product: CPO/C(C)=N\NC(C)=O
Reaction energy: -21.2 kcal/mol

Reactant: C=P.CC(=O)NNC(C)=O
Product: C=C(NNC(C)=O)OPC
Reaction energy: -9.6 kcal/mol

Reactant: C=P.CC(=O)NNC(C)=O
Product: CC(=O)N1NC(C)(O)CP1
Reaction energy: -25.3 kcal/mol

Reactant: C=P.CC(=O)NNC(C)=O
Product: CPN(NC(C)=O)C(C)=O
Reaction energy: -32.5 kcal/mol

Reactant: C=P.CC(=O)NNC(C)=O
Product: C=C(NNC(C)=O)OCP
Reaction energy: 11.4 kcal/mol

---

Reactant: C=P.NC(=O)Cc1ccc(C(F)(F)F)cc1
Product: CPOC(=N)Cc1ccc(C(F)(F)F)cc1
Reaction energy: -21.9 kcal/mol

Reactant: C=P.NC(=O)Cc1ccc(C(F)(F)F)cc1
Product: C=P[C@@H]1C=C(C(F)(F)F)C=C[C@H]1CC(N)=O
Reaction energy: 5.7 kcal/mol

---

Reactant: C=P.CC(=O)NCC(N)=O
Product: CPOC(=N)CNC(C)=O
Reaction energy: -19.7 kcal/mol

Reactant: C=P.CC(=O)NCC(N)=O
Product: CPO/C(C)=N\CC(N)=O
Reaction energy: -16.4 kcal/mol

Reactant: C=P.CC(=O)NCC(N)=O
Product: CPN(CC(N)=O)C(C)=O
Reaction energy: -32.3 kcal/mol

Reactant: C=P.CC(=O)NCC(N)=O
Product: CPNC(=O)CNC(C)=O
Reaction energy: -33.2 kcal/mol

Reactant: C=P.CC(=O)NCC(N)=O
Product: C/C(=N/CC(N)=O)OCP
Reaction energy: 5.0 kcal/mol